Calculated relative energies of isomers, kcal/mol (gas phase, no zero-point energy; best shapes found; from a machine-learned potential, ±0.6 kcal/mol)

isomer,energy
C[C@@H](N)C1=NC[C@@H](O)C1,0.0
C[C@@H](N)[C@@]1(C)N=CCO1,2.5
C/C(=N\CC=O)C(C)N,10.9
C/C(N)=C(/C)NCC=O,14.5
C/C(=[NH+]\C=C/[O-])C(C)N,19.4
C[C@@H]1N[C@@]1(C)NCC=O,26.0

isomer,energy
C[C@@]12CCO[C@@H]1N=CS2,0.0
C[C@@H]1[C@H]2N=CS[C@@H]1CO2,6.1
CC1=CCOC1/N=C\S,21.2
CC(=C/CO)/C=N/C=S,31.7
C=C=CCO/C=N/CS,50.9